Calculated relative energies of isomers, kJ/mol (gas phase, no zero-point energy; best shapes found)

C=C(C)C1CN=NN1  0
C=C(C)C(N)C=[N+]=[N-]  34 ± 2
C=NN1CC(C)=CN1  79 ± 2

CC/C(C)=C(\C)NC(=O)P  0
C=C1[C@](C)(CC)O[C@]1(N)P  110 ± 3
CC[C@](C)(O)[C@]1(C)NC1=P  135 ± 3
CC[C@](C)(O)[C@]1(C)N=C1P  142 ± 3
CC[C@]1(C)O[C@@]2(P)N[C@@]12C  161 ± 3

C=NCC(=O)SN  0
CN1CC(=O)SN1  52 ± 2
CN1C=C(O)SN1  127 ± 2
C=NNSC(=C)O  132 ± 2
CN(C=C=O)NS  181 ± 2
CN1CC2(O)SN12  182 ± 2
CN1CC(=O)[NH+]1[S-]  189 ± 2

FCN1CCN=N1  0
N=NCC/N=C\F  28 ± 2
[N-]=[N+]=CCNCF  31 ± 2
C/C=N\N=N\CF  82 ± 2

O=C(Cl)[BH2-][N+](/C=C/Cl)=C\Cl  0
O=C(Cl)[BH2-][N+]1=C[C@H](Cl)[C@H]1Cl  4 ± 3
OC1(Cl)[BH2-][N+]12C=C(Cl)C2Cl  155 ± 3

ClC1=NC=CCCO1  0
[C-]#[N+]C1(Cl)CCCO1  34 ± 2
O=CCC1CN=C1Cl  40 ± 2
Cl[C@]12N=C[C@H]1CCO2  41 ± 2
C=C[C@@H]1C=N[C@@]1(O)Cl  75 ± 2
Cl[C@H]1N=C2OCC[C@@H]21  79 ± 2

C=C/C(=C/C)OC=O  0
C[C@H]1C[C@@H](C=O)C1=O  2 ± 1
C=C/C(=C\C)OC=O  7 ± 1
CC1CC=C1OC=O  35 ± 1
CC1=C2OCOC2C1  167 ± 1

C=C1CC(N)/C(=C\C)O1  0
CC#CC(N)CC(C)=O  43 ± 3
CC#CC(N)/C=C(/C)O  69 ± 3
C=C(O)CC(N)C#CC  94 ± 3

NCP(Cl)N=C=O  0
NP(CCl)N=C=O  12 ± 2
N/P=N/C(=O)CCl  65 ± 2
N#COP(N)CCl  97 ± 2
NC(=O)/N=P/CCl  114 ± 2

C=C(Cl)/C(F)=C(/C)O  0
C=C(Cl)/C(F)=C(\C)O  1 ± 2
CC1(O)CC(Cl)=C1F  34 ± 2
C[C@]12C[C@H](Cl)[C@@]1(F)O2  70 ± 2